Calculated reactions (electronic energies, gas phase; reactants and products apart; closed-shell steps only; ±0.8 kcal/mol)

C[BH-:1]1[CH:2]([NH:3][OH:4])[O+:5]1C>>C[BH:1][O:5]C.[C-:2]#[NH+:3].[OH2:4]
broken B1–C2, C2–O5, C2–H6, N3–O4; formed O4–H6
ΔE -40.1 kcal/mol   barrier 53.3 kcal/mol


CC(=O)/[CH:1]=N\[CH2:2][c:3]1ccnc[cH:4]1>>CC(=O)[C@H:1]1N=[CH:2][C@@H:3]2C=CN=C[C@H:4]12
broken C2–H5; formed C1–C4, C3–H5
ΔE 6.0 kcal/mol   barrier 63.3 kcal/mol


CC(=O)O[CH2:2]N=[CH2:1].c1c[cH:3][cH:4][nH]1>>CC(=O)O/[CH:2]=N\[CH2:1][CH:4]1NC=C[CH2:3]1
broken C2–H5; formed C1–C4, H5–C3
ΔE -6.2 kcal/mol   barrier 39.8 kcal/mol

CC(=O)OC[N:2]=[CH2:1].c1c[nH:4]c[cH:3]1>>CC(=O)OC[N:2]([CH3:1])[CH:3]1C=C[N:4]=C1
broken N4–H5; formed C1–H5, N2–C3
ΔE 2.6 kcal/mol   barrier 64.1 kcal/mol